Lowest calculated barriers found (gas phase, electronic energies; relative to separate molecules; products apart, ions in contact; machine-learned potential)

**C=C1CC(O)C1=C=N**
- C=C(C#CN)CC=O: barrier 165 ± 2 kJ/mol; ΔE -13 ± 2 kJ/mol
- CC1=C(C#N)C(O)C1: barrier 168 ± 2 kJ/mol; ΔE -117 ± 2 kJ/mol
- C=C1CC=C1C#N.O: barrier 190 ± 2 kJ/mol; ΔE -42 ± 2 kJ/mol
- CC(=C=C=N)CC=O: barrier 217 ± 2 kJ/mol; ΔE -10 ± 2 kJ/mol
- C=C1C[C@H](O)[C@]12C=N2: barrier 260 ± 2 kJ/mol; ΔE 70 ± 2 kJ/mol
- C=C(C=C=N)CC=O: barrier 268 ± 2 kJ/mol; ΔE -66 ± 2 kJ/mol
- C=C(C)C(=C=N)C=O: barrier 333 ± 2 kJ/mol; ΔE -89 ± 2 kJ/mol

**C=CC(N)(N)S.S=NC1=C2CC21**
- NC(N)(S)[C@H]1C[C@@]23C[C@@H]2C3=NS1: barrier 59 ± 9 kJ/mol; ΔE -346 ± 9 kJ/mol
- NC(N)(S)[C@H]1CSN=C=C2C[C@@H]21: barrier 64 ± 9 kJ/mol; ΔE -310 ± 9 kJ/mol
- NC(N)(S)/C=C/S/N=C1/[C@@H]2C[C@H]12: barrier 91 ± 9 kJ/mol; ΔE -277 ± 9 kJ/mol

**C#CCC(=[OH+])OC(C)(C)C**
- C=C1CC(OC(C)(C)C)=[O+]1: barrier 173 ± 2 kJ/mol; ΔE -9 ± 2 kJ/mol
- C.C#CCC(=O)[O+]=C(C)C: barrier 234 ± 2 kJ/mol; ΔE 113 ± 2 kJ/mol
- C#C/C=C(\[OH2+])OC(C)(C)C: barrier 361 ± 2 kJ/mol; ΔE 179 ± 2 kJ/mol

**C/C=C/C1=CN1.C=C(Br)C1=NC1**
- C/C=C/C1=N[C@H]1C[C@@H](Br)C1=NC1: barrier 25 ± 4 kJ/mol; ΔE -247 ± 4 kJ/mol
- C[C@H]1C=C2N[C@H]2C[C@]1(Br)C1=NC1: barrier 44 ± 4 kJ/mol; ΔE -213 ± 4 kJ/mol
- C=C(Br)[C@]12CN1[C@@H]1NC1=C[C@@H]2C: barrier 60 ± 4 kJ/mol; ΔE -211 ± 4 kJ/mol
- C=C[C@H](C[C@@H](Br)C1=NC1)C1=CN1: barrier 138 ± 4 kJ/mol; ΔE -67 ± 4 kJ/mol

**CC(=C=C(F)S)CCl**
- C/C(=C\C(F)=S)CCl: barrier 169 ± 2 kJ/mol; ΔE -107 ± 2 kJ/mol
- CC(=C=C=S)CCl.F: barrier 197 ± 2 kJ/mol; ΔE 16 ± 2 kJ/mol

**C#CSC(CN)C(=C)C**
- C/C(=C\CN)CC=C=S: barrier 101 ± 3 kJ/mol; ΔE -55 ± 3 kJ/mol
- C=C(C)/C=C/N.C=C=S: barrier 170 ± 3 kJ/mol; ΔE 3 ± 3 kJ/mol
- C[C@]1(C=C=S)C[C@H]1CN: barrier 231 ± 3 kJ/mol; ΔE -35 ± 3 kJ/mol
- C#CS/C(C[NH3+])=C(/[CH2-])C: barrier 240 ± 3 kJ/mol; ΔE 202 ± 3 kJ/mol
- C=C(C)C1CNC[C]S1: barrier 288 ± 9 kJ/mol; ΔE 57 ± 3 kJ/mol